Computed reactions and their energies (gas phase, electronic energies; reactants and products apart; ±0.6 kcal/mol)

Start: C=C(C)ONS.SC1=C(Cl)C1

| product | reaction energy (kcal/mol) |
|---|---|
| CC(C)(ONS)C1(Cl)CC1=S | -39.9 |

Start: C[Si](C)(C)CC(=O)OO.NO

| product | reaction energy (kcal/mol) |
|---|---|
| C[Si](C)(C)CC(O)(NO)OO | 1.0 |
| C[Si](C)(C)CC(=O)NO.OO | 3.5 |

Start: COC1=CCOC(O)N1

| product | reaction energy (kcal/mol) |
|---|---|
| C=CC(=N)OC.O=CO | -1.6 |
| COC(=N)CCOC=O | -15.4 |
| CO/C(=C/CO)NC=O | -4.5 |
| COC1=CCOC=N1.O | 11.4 |
| COC(=C/CO)/N=C\O | 8.2 |
| COC(=C/CO)/N=C/O | 5.5 |
| C[OH+]C1=CCOC(O)[N-]1 | 61.0 |
| C[NH+]1C([O-])=CCOC1O | 12.8 |